[1,3] hydrogen shift, calculated reaction energy and barrier (gas phase, electronic energies; closed-shell steps only; machine-learned potential, ±1.9 kJ/mol)

(reaction energy, barrier; kJ/mol)
C=C(C)C(C)C(=O)O>>C=C(C)C(C)=C(O)O  +89  324
C[C@H](C(=O)O)[C@@H]1CO1>>CC(=C(O)O)C1CO1  +99  321
COCCCC(=O)O>>COCCC=C(O)O  +112  323
O=C(O)CCB(O)O>>OB(O)CC=C(O)O  +113  323
C[Si](C)(C)CCC(=O)O>>C[Si](C)(C)CC=C(O)O  +106  328
N/N=C(\CCl)C(F)(F)F>>N=NC(CCl)C(F)(F)F  +32  296